Computed activation energies (gas phase, no zero-point energy; closed-shell steps only)

reaction, barrier (eV)
C=C1NC(=O)C(=N)C1C=N >> C=C1N=C(O)C(=N)C1C=N  2.35 ± 0.03
C=C1NC(=O)C(=N)C1C=N >> N=C1C(=O)N=C2CNCC12  4.13 ± 0.03
CCOC1BC(P)=NN1CN >> CCOC1[BH-]2PC2N=[N+]1CN  2.32 ± 0.09